Ring opening, calculated barrier and reaction energy (gas phase, electronic energies; from a machine-learned potential)

barrier, reaction energy in kcal/mol
- C=C=N[C@H](C)[C@@H](C)N1OP1 → C=C=N[C@H](C)[C@@H](C)/N=[PH+]\[O-]: 24.1 ± 2.1, -52.7 ± 0.7
- CNC1=CCC12CSC2=O → C=C/C(NC)=C1/CSC1=O: 31.1 ± 0.7, -9.4 ± 0.7
- CC1(Br)C=NC1 → C=N/C=C(\C)Br: 35.3 ± 0.4, -5.8 ± 0.4
- COCP1CO1 → C=[P+]([O-])COC: 42.1 ± 2.1, -13.4 ± 0.4
- NCC1=C(N=S)OO1 → NCC(=O)C(=O)N=S: 7.2 ± 2.1, -77.9 ± 2.1
- N/N=C/C1=CC(O)C1 → C=C(/C=C/O)/C=N/N: 28.5 ± 0.6, -10.3 ± 0.6